Substituent effects on [R]COC(C)=O with 1,3-butadiene (addition), computed (electronic energies, gas phase; relative to separate molecules; closed-shell steps only; lowest routes found; machine-learned potential, ±2 kJ/mol)

R = isopropyl: C=CC=C.CC(=O)OCC(C)C → C=CCCOC(=C)OCC(C)C

barrier, reaction energy (kJ/mol)
- bromo  213  +74
- H  229  +65
- isopropyl  231  +69
- carboxymethyl  232  +69
- methoxy  234  +66